Calculated relative energies of isomers, kcal/mol (electronic energies, gas phase; best shapes found; ±0.6 kcal/mol)

| isomer | energy |
|---|---|
| CCC[SiH2]C(C)=N | 0.0 |
| C=CC(C)(N)[SiH2]C | 3.0 |
| C[C@@H]1C[SiH2][C@@]1(C)N | 6.1 |
| CC(=[NH2+])C(C)C[SiH2-] | 49.4 |

| isomer | energy |
|---|---|
| C=C1SC2CN1P(C)C2=O | 0.0 |
| C=PC(=O)C1CN=C(C)S1 | 8.0 |
| C#CN1CC(S)C(=O)P1C | 31.0 |
| CP1C2=CCN1C(=S)CO2 | 69.9 |

| isomer | energy |
|---|---|
| C/N=C/C=C/[Si](C)=O | 0.0 |
| C/N=C/C1=C[Si]1(C)O | 4.7 |
| C=C(/C=N/C)[Si](=C)O | 11.6 |

| isomer | energy |
|---|---|
| CSCC1=CC(N)CC1 | 0.0 |
| CC/C(=C\C=N)CSC | 10.0 |
| C=C(CCC=N)CSC | 13.6 |